Computed reactions, easiest found (gas phase, no zero-point energy; products apart; ±0.5 kcal/mol)

reaction, barrier, reaction energy (kcal/mol)
CC(C)PC(=O)F >> CC(C)P(F)C=O  37.9  -4.5
CC(C)PC(=O)F >> CC(C)P=C=O.F  48.2  16.7
CC(C)PC(=O)F >> CC(C)/P=C(/O)F  59.3  21.2
CC(C)PC(=O)F >> C=CC.OC(F)=P  61.8  46.7